Lowest calculated barriers found (electronic energies, gas phase; products apart; closed-shell steps only)

Reactant: CO[C@H]1COC(=S)[C@@H](Cl)P1
Product: COC1COC(=S)C=P1.Cl
Barrier: 52.5 ± 2.1 kcal/mol
Reaction energy: 9.3 ± 0.7 kcal/mol

Reactant: CO[C@H]1COC(=S)[C@@H](Cl)P1
Product: CO.S=C1OCC=PC1Cl
Barrier: 53.9 ± 0.7 kcal/mol
Reaction energy: 13.1 ± 0.7 kcal/mol

Reactant: CO[C@H]1COC(=S)[C@@H](Cl)P1
Product: CO[C@H]1CO[C@@]2(S)[C@@H](Cl)P12
Barrier: 54.2 ± 0.7 kcal/mol
Reaction energy: 13.5 ± 0.7 kcal/mol

Reactant: CO[C@H]1COC(=S)[C@@H](Cl)P1
Product: C=C(OC)PC(Cl)C(=O)S
Barrier: 55.6 ± 0.7 kcal/mol
Reaction energy: -4.2 ± 0.7 kcal/mol

Reactant: CO[C@H]1COC(=S)[C@@H](Cl)P1
Product: CO[C@@H](CO)P1C(=S)[C@H]1Cl
Barrier: 68.0 ± 0.7 kcal/mol
Reaction energy: 31.4 ± 0.7 kcal/mol

Reactant: CO[C@H]1COC(=S)[C@@H](Cl)P1
Product: CO/C=C\OC(=S)C(P)Cl
Barrier: 73.4 ± 0.7 kcal/mol
Reaction energy: 16.5 ± 0.7 kcal/mol

---

Reactant: CCC(CC)(SC)SN
Product: CCC(N)(CC)SSC
Barrier: 57.9 ± 0.8 kcal/mol
Reaction energy: -14.7 ± 0.6 kcal/mol

Reactant: CCC(CC)(SC)SN
Product: C/C=C(\CC)SN.CS
Barrier: 59.4 ± 0.6 kcal/mol
Reaction energy: 22.0 ± 0.6 kcal/mol

Reactant: CCC(CC)(SC)SN
Product: C=S.CCC(CC)SN
Barrier: 65.7 ± 2.1 kcal/mol
Reaction energy: 28.1 ± 0.6 kcal/mol

Reactant: CCC(CC)(SC)SN
Product: C/C=C(/CC)SC.NS
Barrier: 66.4 ± 2.1 kcal/mol
Reaction energy: 24.9 ± 0.6 kcal/mol

Reactant: CCC(CC)(SC)SN
Product: CC[C@H](SN)[C@H](C)SC
Barrier: 92.2 ± 0.7 kcal/mol
Reaction energy: 1.5 ± 0.6 kcal/mol

Reactant: CCC(CC)(SC)SN
Product: CCC(C)(CSN)SC
Barrier: 94.7 ± 0.6 kcal/mol
Reaction energy: 1.4 ± 0.6 kcal/mol

---

Reactant: FC1=CP1
Product: FC#CP
Barrier: 55.2 ± 0.3 kcal/mol
Reaction energy: 6.0 ± 0.3 kcal/mol

Reactant: FC1=CP1
Product: C#CPF
Barrier: 61.4 ± 2.0 kcal/mol
Reaction energy: -31.2 ± 0.3 kcal/mol

Reactant: FC1=CP1
Product: FC=C=P
Barrier: 64.4 ± 2.0 kcal/mol
Reaction energy: -8.3 ± 0.3 kcal/mol

Reactant: FC1=CP1
Product: FC1=PC1
Barrier: 71.1 ± 2.0 kcal/mol
Reaction energy: -9.4 ± 0.3 kcal/mol

---

Reactant: C[O+](O)[Al-]([Cl])([Cl])[Cl]
Product: C[O+](Cl)[Al-]([OH])([Cl])[Cl]
Barrier: 33.4 ± 0.5 kcal/mol
Reaction energy: -9.5 ± 0.5 kcal/mol

Reactant: C[O+](O)[Al-]([Cl])([Cl])[Cl]
Product: C=[O+][Al-]([OH])([Cl])[Cl].Cl
Barrier: 44.3 ± 0.6 kcal/mol
Reaction energy: -43.0 ± 0.5 kcal/mol

---

Reactant: SCCCCC#CCl
Product: ClC1[C-]2CCCC[S+]21
Barrier: 57.7 ± 2.1 kcal/mol
Reaction energy: 20.5 ± 0.6 kcal/mol

Reactant: SCCCCC#CCl
Product: C=S.CCCC#CCl
Barrier: 88.8 ± 2.1 kcal/mol
Reaction energy: 26.3 ± 0.6 kcal/mol

---

Reactant: CC(=N)C(S)N=C1CCC1
Product: CC(=N)C([S-])[NH+]=C1CCC1
Barrier: 32.0 ± 0.7 kcal/mol
Reaction energy: 14.7 ± 0.7 kcal/mol

Reactant: CC(=N)C(S)N=C1CCC1
Product: CC#N.S/C=N/C1CCC1
Barrier: 47.9 ± 0.7 kcal/mol
Reaction energy: 6.3 ± 0.7 kcal/mol

Reactant: CC(=N)C(S)N=C1CCC1
Product: CC(=N)/C(S)=N/C1CCC1
Barrier: 62.8 ± 2.1 kcal/mol
Reaction energy: -5.5 ± 0.7 kcal/mol

Reactant: CC(=N)C(S)N=C1CCC1
Product: CC(=N)C(S)NC1=CCC1
Barrier: 86.0 ± 0.7 kcal/mol
Reaction energy: 4.6 ± 0.7 kcal/mol